Computed reactions and barriers (gas phase, no zero-point energy; products apart)

CC(O)([C:2]#[CH:1])/[C:3](O)=C\[CH3:4]>>C[C@]1(O)[C:2](=[CH2:1])[C@@:3]1(O)C=[CH2:4]
broken C4-H5; formed C1-H5, C2-C3
ΔE 8.0 ± 0.4 kcal/mol; Ea = 48.7 ± 0.4 kcal/mol

C#CC(C)(O)/C([OH:1])=[CH:2]\C>>C#CC(C)(O)C(=[O:1])[CH2:2]C
broken O1-H3; formed C2-H3
ΔE -14.7 ± 0.4 kcal/mol; Ea = 59.8 ± 0.4 kcal/mol

C#CC(C)([OH:1])/[C:2](O)=[CH:3]\C>>C#C[C@]1(C)[O:1][C@:2]1(O)[CH2:3]C
broken O1-H4; formed O1-C2, C3-H4
ΔE 2.5 ± 0.4 kcal/mol; Ea = 61.3 ± 0.4 kcal/mol

C/C=C(\C(C)(O)[C:2]#[CH:1])[OH:3]>>C/C=C1\C(C)(O)[C:2](=[CH2:1])[O:3]1
broken O3-H4; formed C1-H4, C2-O3
ΔE -8.9 ± 0.4 kcal/mol; Ea = 73.3 ± 0.5 kcal/mol


C[CH2:1][CH:2](F)[CH:3](N=O)N=[O:4]>>C/[CH:1]=[CH:2]/F.O=N/[CH:3]=N/[OH:4]
broken C1-H5, C2-C3; formed O4-H5
ΔE 7.5 ± 0.6 kcal/mol; Ea = 45.8 ± 0.7 kcal/mol

C[CH2:1][CH:2](F)[CH:3](N=O)N=[O:4]>>C/[CH:1]=[CH:2]\F.O=N/[CH:3]=N/[OH:4]
broken C1-H5, C2-C3; formed O4-H5
ΔE 6.8 ± 0.7 kcal/mol; Ea = 46.4 ± 0.7 kcal/mol

CCC(F)[CH:1](N=O)N=[O:2]>>CCC(F)/[C:1](N=O)=N\[OH:2]
broken C1-H3; formed O2-H3
ΔE -17.2 ± 0.7 kcal/mol; Ea = 58.2 ± 0.7 kcal/mol

O=NC(C(F)C[CH3:1])[N:2]=[O:3]>>O=N[C@H]1[C@@H](F)C[CH2:1][N:2]1[OH:3]
broken C1-H4; formed C1-N2, O3-H4
ΔE -18.8 ± 0.6 kcal/mol; Ea = 90.9 ± 0.7 kcal/mol


C[C:1](O)([OH:2])[OH:3]>>C[C:1](O)=[O:3].[OH2:2]
broken C1-O2, O3-H4; formed O2-H4
ΔE -3.6 ± 0.2 kcal/mol; Ea = 38.4 ± 0.2 kcal/mol

O[C:1](O)([OH:2])[CH3:3]>>O[C:1](O)=[O:2].[CH4:3]
broken C1-C3, O2-H4; formed C3-H4
ΔE -7.4 ± 0.2 kcal/mol; Ea = 79.6 ± 0.2 kcal/mol